Loss of ethane, calculated (gas phase, electronic energies; products apart; closed-shell steps only; from a machine-learned potential)

(barrier, reaction energy; kcal/mol)
CCC(CN)NCF → CC.NC/C=N/CF: 103.2 ± 0.6, 18.7 ± 0.6
CC[C@@H]1OCC[C@]1(CC)OC → CC.CCC1OCC=C1OC: 111.2 ± 0.5, 18.4 ± 0.4
CCP(Br)C(CCl)=C(C)C → C=C(C)/C(CCl)=P\Br.CC: 80.1 ± 0.7, 27.5 ± 0.7
C=C=C(C#N)C(C)(O)CC → C=C=C(C#N)C(C)=O.CC: 88.2 ± 0.7, 11.6 ± 0.7
CCC(CN)NCF → CC.N/C=C\NCF: 87.2 ± 2.1, 17.6 ± 0.6
C/C=C(\CC)NC → CC.CC=C=NC: 107.0 ± 0.5, 27.4 ± 0.5
CCC(S)CC=C=CO → CC.OC=C=CCC=S: 79.0 ± 0.6, 23.1 ± 0.6
CCC(F)(S)/C=C(/N)S[SiH2]C → CC.C[SiH2]S/C(N)=C\C(F)=S: 80.9 ± 0.8, 11.6 ± 0.8